Isomers, calculated energies in kcal/mol (electronic energies, gas phase; best shapes found; machine-learned potential)

| isomer | energy |
|---|---|
| CC(=S)/C(=C/CC=O)NN | 0.0 |
| CC(=S)/C(NN)=C(/C)C=O | 0.4 ± 0.7 |
| CC(=S)/C(NN)=C1/CC1O | 26.3 ± 0.7 |
| C=C(C=[OH+])/C(NN)=C(\C)[S-] | 35.2 ± 2.1 |